Easiest reactions found, calculated (gas phase, electronic energies; products apart, ions in contact)

Reactions of CN1SCCCC1(Cl)Cl
1. C/N=C(\Cl)CCCSCl; barrier 48.0 ± 2.1 kcal/mol; energy change -0.9 ± 0.6 kcal/mol
2. C[NH+]1SCCC=C1Cl.[Cl-]; barrier 80.4 ± 0.6 kcal/mol; energy change 38.7 ± 0.6 kcal/mol
3. C/N=C(\Cl)C/C=C\S.Cl; barrier 81.4 ± 0.6 kcal/mol; energy change 13.3 ± 0.6 kcal/mol

Reactions of C=C(Cl)/N=C1\C[C@@H]2C[C@H]12
1. C=CCC=C=NC(=C)Cl; barrier 31.8 ± 0.6 kcal/mol; energy change 1.3 ± 0.6 kcal/mol
2. C/C(Cl)=N/C1=C[C@@H]2C[C@H]12; barrier 71.0 ± 0.6 kcal/mol; energy change 7.6 ± 0.6 kcal/mol
3. C=C(Cl)/N=C1/C=CCC1; barrier 89.8 ± 0.6 kcal/mol; energy change -31.1 ± 0.6 kcal/mol

Reactions of OCPCC(O)(O)Cl
1. Cl.O=C(O)CPCO; barrier 23.4 ± 0.6 kcal/mol; energy change -6.4 ± 0.6 kcal/mol
2. O.O=C(Cl)CPCO; barrier 45.9 ± 0.6 kcal/mol; energy change 4.2 ± 0.6 kcal/mol
3. C=PCC(O)(O)Cl.O; barrier 55.1 ± 0.6 kcal/mol; energy change 9.7 ± 0.6 kcal/mol
4. O.OCP/C=C(\O)Cl; barrier 72.3 ± 0.6 kcal/mol; energy change 19.2 ± 0.6 kcal/mol
5. O.OCP/C=C(/O)Cl; barrier 74.9 ± 0.6 kcal/mol; energy change 22.2 ± 0.6 kcal/mol

Reactions of CC/C(=N\OC)PC
1. CC/C(NOC)=P\C; barrier 44.4 ± 0.6 kcal/mol; energy change 12.0 ± 0.6 kcal/mol
2. CCC#N.COPC; barrier 59.7 ± 0.6 kcal/mol; energy change -32.0 ± 0.6 kcal/mol

Reactions of C/C(ON)=C(\N=S)SN
1. CC1(ON)SN=C1SN; barrier 8.8 ± 2.1 kcal/mol; energy change -19.1 ± 2.1 kcal/mol
2. CC(=C=[N+]([S-])SN)ON; barrier 40.1 ± 2.1 kcal/mol; energy change 16.1 ± 2.1 kcal/mol
3. NOC1CSN=C1SN; barrier 49.0 ± 2.1 kcal/mol; energy change -34.3 ± 2.1 kcal/mol

Reactions of BrC1=NC2=CNC2=N1
1. N=CC1=C=NC(Br)=N1; barrier 26.7 ± 2.1 kcal/mol; energy change 14.4 ± 2.2 kcal/mol
2. C#C/N=C(/Br)N=C=N; barrier 28.7 ± 0.6 kcal/mol; energy change -16.3 ± 0.6 kcal/mol
3. BrC1=NC2=C(N=C2)N1; barrier 70.6 ± 0.6 kcal/mol; energy change 3.0 ± 0.6 kcal/mol